Calculated reactions (electronic energies, gas phase; relative to separate molecules; closed-shell steps only)

# CC(N)N=C=CS
1. CC=N.N#CCS; barrier 24 ± 1 kcal/mol
2. C=CN.N#CCS; barrier 30 ± 1 kcal/mol
3. CC=N.N=C=CS; barrier 42 ± 1 kcal/mol
4. CC(N)[NH+]=C=C[S-]; barrier 44 ± 1 kcal/mol  ([1,4] hydrogen shift)
5. CC(N)/N=C/C=S; barrier 55 ± 2 kcal/mol  ([1,3] hydrogen shift)

* * *

# C[C@@]1(C(=S)PO)CN[C@@H]1N
1. C[C@@]1(/C(S)=P\O)CN[C@@H]1N; barrier 33 ± 1 kcal/mol  ([1,3] hydrogen shift)
2. C=NC(N)/C(C)=C(\S)PO; barrier 36 ± 1 kcal/mol
3. CC(C=N)(CN)C(=S)PO; barrier 48 ± 1 kcal/mol
4. C/C(CNC=N)=C(/S)PO; barrier 55 ± 1 kcal/mol

* * *

# C[SiH](C)C/C=C(\Cl)CO
1. C=CC(Cl)CO.C=[SiH]C; barrier 64 ± 1 kcal/mol
2. C=CC(=C)Cl.C[SiH](C)O; barrier 68 ± 1 kcal/mol
3. C[SiH](C)CC=C=CO.Cl; barrier 69 ± 1 kcal/mol  (loss of hydrogen chloride)
4. C[SiH](C)C/C(Cl)=C/CO; barrier 76 ± 1 kcal/mol
5. C[SiH](C)CCC1(Cl)CO1; barrier 77 ± 1 kcal/mol
6. C[SiH]1CC=C(CO)C1.Cl; barrier 79 ± 1 kcal/mol  (loss of hydrogen chloride)
7. C=C(Cl)/C=C/[SiH](C)C.O; barrier 81 ± 1 kcal/mol  (loss of water)
8. C=O.C[SiH](C)C/C=C\Cl; barrier 84 ± 1 kcal/mol  (loss of formaldehyde)

* * *

# C=C1CNC(=C=N)N1
1. C=C1CNC(C=N)=N1; barrier 36 ± 1 kcal/mol  ([1,3] hydrogen shift)
2. C=C1CNC(C#N)N1; barrier 65 ± 1 kcal/mol  ([1,3] hydrogen shift)
3. C=C1C[NH2+]C(=C=N)[N-]1; barrier 67 ± 1 kcal/mol  (hydrogen shift)
4. CC(=N)CN=C=C=N; barrier 72 ± 2 kcal/mol
5. C=C(N)CN=C=C=N; barrier 74 ± 1 kcal/mol
6. CC1=[NH+]C(=C=N)[N-]C1; barrier 85 ± 1 kcal/mol  ([1,4] hydrogen shift)

* * *

# CBC1(C)CC1.O=C1OOC1=O
1. CBOOC(=O)C(=O)C1(C)CC1; barrier 19 ± 1 kcal/mol

* * *

# C[C@@]12C=CN1OCC[C@@H]2O
1. C/C1=C/C=N/OCCC1O; barrier 23 ± 1 kcal/mol  (ring opening)
2. C[C@@]1([C@@H](O)CC=O)CC=N1; barrier 31 ± 1 kcal/mol
3. C[C@]12C[C@@H]3O[C@H]1CCON32; barrier 38 ± 1 kcal/mol
4. CC1=CCN1OCCC=O; barrier 50 ± 1 kcal/mol